Isomers, calculated energies in kcal/mol (gas phase, electronic energies; best shapes found)

| isomer | energy |
|---|---|
| Oc1cc[nH]n1 | 0.0 |
| Oc1ccn[nH]1 | 4.0 ± 0.4 |
| O=c1cc[nH][nH]1 | 7.4 ± 0.4 |
| [O-]C1=N[NH+]=CC1 | 24.8 ± 0.4 |
| OC1=CCN=N1 | 25.8 ± 0.4 |
| OC1=N[NH2+][C-]=C1 | 64.2 ± 0.4 |

| isomer | energy |
|---|---|
| C=[N+](OCOC)O[Si](C)(C)Cl | 0.0 |
| COCO/[N+](O)=C/[Si](C)(C)Cl | 19.1 ± 0.8 |
| COCO[N+](=O)C[Si](C)(C)Cl | 19.5 ± 0.8 |

| isomer | energy |
|---|---|
| NC(=O)c1cc(C=O)[nH]n1 | 0.0 |
| NC(=O)c1cc(C=O)n[nH]1 | 1.1 ± 0.7 |
| N=C(O)c1cc(C=O)[nH]n1 | 16.2 ± 0.7 |
| NC(=O)C1=CC(C=O)N=N1 | 35.4 ± 0.7 |

| isomer | energy |
|---|---|
| CC1=CCC(C)=C1 | 0.0 |
| CC1=CC=C(C)C1 | 0.4 ± 0.3 |
| C[C@@]12C=C[C@]1(C)C2 | 48.0 ± 0.3 |

| isomer | energy |
|---|---|
| Sc1ccn[nH]1 | 0.0 |
| Sc1cc[nH]n1 | 0.1 ± 0.4 |
| S=c1cc[nH][nH]1 | 10.7 ± 0.4 |
| SC1=CCN=N1 | 25.7 ± 0.4 |
| [S-]C1=N[NH+]=CC1 | 29.4 ± 0.4 |

| isomer | energy |
|---|---|
| C=C[C@@H](C)[C@](C)(O)C(C)C | 0.0 |
| CC(C)[C@@]1(C)O[C@H](C)[C@H]1C | 1.6 ± 0.4 |
| CC(C)[C@@](C)(O)[C@@H]1C[C@H]1C | 3.9 ± 0.4 |